Computed reactions and their energies (gas phase, electronic energies; products apart, ions in contact; closed-shell steps only; from a machine-learned potential)

C[CH:1](/C=C/[SH:3])[NH2:2]>>C/[CH:1]=C/C=[S:3].[NH3:2]
broken C1–N2, S3–H4; formed N2–H4
ΔE 8.3 ± 0.4 kcal/mol

CC(N)/[CH:1]=C/[SH:2]>>CC(N)[CH2:1]C=[S:2]
broken S2–H3; formed C1–H3
ΔE -1.0 ± 0.4 kcal/mol

C[CH:1](/C=[CH:3]/S)[NH2:2]>>C/[CH:1]=C/[CH:3](S)[NH2:2]
broken C1–N2; formed N2–C3
ΔE -0.4 ± 0.4 kcal/mol

CC([NH2:1])/[CH:2]=C/S>>CC([NH3+:1])/[C-:2]=C/S
broken C2–H3; formed N1–H3
ΔE 66.5 ± 0.4 kcal/mol

CC([NH2:1])/[CH:2]=[CH:3]/S>>C[C@@H]1[NH:1][C@H:2]1[CH2:3]S
broken N1–H4; formed N1–C2, C3–H4
ΔE 8.7 ± 0.4 kcal/mol

CC(=O)[O:1][CH2:2][PH:3][SiH2:4]N>>CC(=O)[O:1][SiH2:4]N.[CH2:2]=[PH:3]
broken O1–C2, P3–Si4; formed O1–Si4
ΔE -7.7 ± 0.6 kcal/mol

C[C:1](=O)[O:2]CP[SiH2][NH2:3]>>C[C:1](=O)[NH:3][SiH2]PC[OH:2]
broken C1–O2, N3–H4; formed C1–N3, O2–H4
ΔE -3.0 ± 0.6 kcal/mol

CC(=O)[O:1][CH2:2][PH:3][SiH2]N>>CC(=O)[OH:1].N[SiH2][P:3]=[CH2:2]
broken O1–C2, P3–H4; formed O1–H4
ΔE 14.6 ± 0.6 kcal/mol

N[SiH2]PCOC([CH3:1])=[O:2]>>N[SiH2]PCOC(=[CH2:1])[OH:2]
broken C1–H3; formed O2–H3
ΔE 29.8 ± 0.6 kcal/mol

N[SiH2]PC[O:3][C:2](=O)[CH3:1]>>N[SiH2]PC[OH:3].O=[C:2]=[CH2:1]
broken C1–H4, C2–O3; formed O3–H4
ΔE 41.8 ± 0.6 kcal/mol

C[C:1](OC[PH:3][SiH2]N)=[O:2]>>C[CH:1]1OC[P:3]([SiH2]N)[O:2]1
broken P3–H4; formed C1–H4, O2–P3
ΔE 4.5 ± 0.6 kcal/mol

CC(=O)[C:1](=[NH:2])[O:3]C#[N:4]>>C(=[O:3])=[NH:4].CC(=O)[C:1]#[N:2]
broken C1–O3, N2–H5; formed N4–H5
ΔE -16.9 ± 0.6 kcal/mol

N=[C:2](C(=O)[CH3:1])[O:3]C#[N:4]>>C(=[O:3])=[NH:4].[NH+]#[C:2]C([O-])=[CH2:1]
broken C1–H5, C2–O3; formed N4–H5
ΔE 38.2 ± 0.6 kcal/mol

C[C:1](C(OC#N)=[NH:3])=[O:2]>>C[C:1]1([OH:2])C(OC#N)=[N:3]1
broken N3–H4; formed C1–N3, O2–H4
ΔE 38.2 ± 0.6 kcal/mol

N#COC(=N)C([CH3:1])=[O:2]>>N#COC(=N)C(=[CH2:1])[OH:2]
broken C1–H3; formed O2–H3
ΔE 4.5 ± 0.6 kcal/mol

N#CO[C:3](=N)[C:2](=O)[CH3:1]>>N#CO[CH:3]=N.O=[C:2]=[CH2:1]
broken C1–H4, C2–C3; formed C3–H4
ΔE 27.2 ± 0.6 kcal/mol

CCC/[CH:1]=C\[NH:2][CH2:3][NH2:4]>>CCC[CH2:1]C=[NH:2].[CH2:3]=[NH:4]
broken N2–C3, N4–H5; formed C1–H5
ΔE 17.2 ± 0.6 kcal/mol

CCC/C=C\[NH:1][CH2:2][NH2:3]>>CCC/C=C\[N:1]=[CH2:2].[NH3:3]
broken N1–H4, C2–N3; formed N3–H4
ΔE 12.8 ± 0.6 kcal/mol

CCC/C=C\[NH:1][CH2:2][NH2:3]>>CCC/C=C\[NH2:1].[CH2:2]=[NH:3]
broken N1–C2, N3–H4; formed N1–H4
ΔE 18.6 ± 0.6 kcal/mol

CN1C(CBr)=C[NH:3][CH:2]1[NH:1]C>>C[NH2:1].Cn1c(CBr)c[n:3][cH:2]1
broken N1–C2, N3–H4; formed N1–H4
ΔE -10.4 ± 0.7 kcal/mol

C[NH:1][CH:2]1NC=C(CBr)[N:3]1C>>C/[N:1]=[CH:2]/N/C=C(/CBr)[NH:3]C
broken N1–H4, C2–N3; formed N3–H4
ΔE -0.6 ± 0.7 kcal/mol

CN[CH:1]1N[CH:2]=C([CH2:3][Br:4])N1C>>CN[C:1]1=[N+](C)C(=[CH2:3])[CH2:2]N1.[Br-:4]
broken C1–H5, C3–Br4; formed C2–H5
ΔE -24.8 ± 0.7 kcal/mol

CC[CH:2](C=[NH:4])[SH+:3][BH2-:1]C1CC(=N)C1>>CC/[CH:2]=C/[NH2:4].N=C1CC([BH:1][SH:3])C1
broken B1–H5, C2–S3; formed H5–N4
ΔE -15.5 ± 0.8 kcal/mol

C1[C@@H]2OC(=[S:1])[NH:2][C@H]12>>C1[C@@H]2OC([SH:1])=[N:2][C@H]12
broken N2–H3; formed S1–H3
ΔE 8.0 ± 0.5 kcal/mol

S=C1N[C@@H:1]2[CH2:2][C@@H:3]2O1>>S=c1[nH][cH:1][c:3]([CH3:2])o1
broken C1–C2, C3–H4; formed C2–H4
ΔE -22.5 ± 0.5 kcal/mol

O1C(=[S:1])[NH:2][C@H:3]2[C@@H]1[CH2:4]2>>O(C([SH:1])=[NH:2])C1[CH:3]=[CH:4]1
broken N2–C3, C4–H5; formed S1–H5
ΔE 40.9 ± 0.5 kcal/mol

S=C1O[C@@H]2[C@H:2]([NH:1]1)[CH2:3]2>>S=C1OC([CH3:3])[CH:2]=[N:1]1
broken N1–H4, C2–C3; formed C3–H4
ΔE -10.6 ± 0.5 kcal/mol

S=C1N[C@@H]2[CH2:1][C@@H:2]2[O:3]1>>S=C(NC1[CH:1]=[CH:2]1)[OH:3]
broken C1–H4, C2–O3; formed O3–H4
ΔE 24.1 ± 0.5 kcal/mol

C[CH:1]1CC(C#[S+])=[BH-:2]N1>>C[C:1]1=[NH+][BH2-:2]C(=C=S)C1
broken C1–H3; formed B2–H3
ΔE 25.8 ± 0.6 kcal/mol

CC1C[C:1](C#[S+])=[BH-:2][NH:3]1>>CC(C[CH:1]=C=S)[N:3]=[BH:2]
broken C1–B2, N3–H4; formed C1–H4
ΔE 33.1 ± 0.6 kcal/mol

[S+]#CC1=[BH-][NH:3][CH:2]([CH3:1])C1>>[S+]#C/C(=[BH-]/[NH2:3])C[CH:2]=[CH2:1]
broken C1–H4, C2–N3; formed N3–H4
ΔE 12.1 ± 0.6 kcal/mol

C[CH:1]1[CH2:2]C(C#[S+])=[BH-][NH:3]1>>C/[CH:1]=[CH:2]/C(=[BH-]\[NH2:3])C#[S+]
broken C1–N3, C2–H4; formed N3–H4
ΔE 8.3 ± 0.6 kcal/mol

[BH-]1=C([C:2]#[S+:3])CC([CH3:1])N1>>[BH-]1=[NH+]C2CC1=[C:2]([SH:3])[CH2:1]2
broken C1–H4; formed C1–C2, S3–H4
ΔE 45.0 ± 0.6 kcal/mol

C[CH:1]1[CH2:2]C(C#[S+])=[BH-][NH:3]1>>C[CH:1]=[N:3]/[BH-]=C(/C#[S+])[CH3:2]
broken C1–C2, N3–H4; formed C2–H4
ΔE 20.2 ± 0.6 kcal/mol